Calculated reactions, lowest barriers found (gas phase, no zero-point energy; reactants and products apart; closed-shell steps only; machine-learned potential)

**C=CO.FCC1CS1**

| product | barrier (kcal/mol) | reaction energy (kcal/mol) |
|---|---|---|
| CC=O.FCC1[CH-][SH+]1 | 61 ± 1 | 54 ± 1 |
| C[C@H](O)[C@]1(CF)CS1 | 76 ± 1 | -27 ± 1 |
| C[C@H](O)[C@H]1S[C@@H]1CF | 81 ± 1 | -27 ± 1 |
| OCCC1(CF)CS1 | 88 ± 1 | -22 ± 1 |

**C=CO.Fc1ccc(C2CS2)cc1**

| product | barrier (kcal/mol) | reaction energy (kcal/mol) |
|---|---|---|
| O=CC[C@H]1CC(F)=CC=C1[C@H]1CS1 | 45 ± 1 | 1 ± 1 |

**C=CO.CC(C)C1CS1**

| product | barrier (kcal/mol) | reaction energy (kcal/mol) |
|---|---|---|
| CC(C)[C@H]1S[C@H]1[C@@H](C)O | 82 ± 1 | -22 ± 1 |
| C[C@H](O)C(C)(C)[C@H]1CS1 | 85 ± 1 | -22 ± 1 |
| C[C@H](O)C(C)(C)[C@@H]1CS1 | 86 ± 1 | -22 ± 1 |
| CC(C)C1(CCO)CS1 | 94 ± 1 | -21 ± 1 |

**C=CO.CC(=O)C1CS1**

| product | barrier (kcal/mol) | reaction energy (kcal/mol) |
|---|---|---|
| C[C@](O)(CC=O)[C@H]1CS1 | 16 ± 1 | -22 ± 1 |
| C[C@](O)(CC=O)[C@@H]1CS1 | 21 ± 1 | -22 ± 1 |
| C=C(O[C@H](C)O)[C@@H]1CS1 | 39 ± 1 | -10 ± 1 |
| C[C@H](OCC=O)[C@@H]1CS1 | 51 ± 1 | -6 ± 1 |

**C1O[C@H]1[C@H]1CS1.C=CO**

| product | barrier (kcal/mol) | reaction energy (kcal/mol) |
|---|---|---|
| C1O[C@H]1[C@H]1CS1.CC=O | 42 ± 1 | -9 ± 1 |

**C#CC1CS1.C=CO**

| product | barrier (kcal/mol) | reaction energy (kcal/mol) |
|---|---|---|
| C=C(CC=O)C1CS1 | 26 ± 1 | -47 ± 1 |
| O=CC/C=C/C1CS1 | 27 ± 1 | -47 ± 1 |
| OC1CC=C=CCS1 | 31 ± 1 | -28 ± 1 |
| CC(O)C=C=C1CS1 | 39 ± 1 | -19 ± 1 |
| C=COC(=C)C1CS1 | 52 ± 1 | -33 ± 1 |

**C=CO.O=CC1CS1**

| product | barrier (kcal/mol) | reaction energy (kcal/mol) |
|---|---|---|
| O=CC[C@H](O)[C@@H]1CS1 | 15 ± 1 | -23 ± 1 |
| C=CO[C@H](O)[C@@H]1CS1 | 36 ± 1 | -10 ± 1 |
| O=CCOCC1CS1 | 49 ± 1 | -8 ± 1 |
| O[C@H]1CO[C@@H]2S[C@@H]2C1 | 74 ± 2 | -23 ± 1 |

**C=CO.COC1CS1**

| product | barrier (kcal/mol) | reaction energy (kcal/mol) |
|---|---|---|
| CO[C@H]1CC[C@@H](O)S1 | 54 ± 2 | -41 ± 1 |

**C=CO.FC(F)(F)OC1CS1**

| product | barrier (kcal/mol) | reaction energy (kcal/mol) |
|---|---|---|
| C[C@H](O)[C@H]1S[C@H]1OC(F)(F)F | 68 ± 1 | -26 ± 1 |
| OCCC1(OC(F)(F)F)CS1 | 91 ± 1 | -23 ± 1 |

**C1CS1.C=CO**

| product | barrier (kcal/mol) | reaction energy (kcal/mol) |
|---|---|---|
| [OH+]=CCCC[S-] | 37 ± 1 | 30 ± 2 |

**O.O=C(O)C1CS1**

| product | barrier (kcal/mol) | reaction energy (kcal/mol) |
|---|---|---|
| OC(O)(O)C1CS1 | 41 ± 1 | 0 ± 1 |
| C1CS1.O=C(O)O | 80 ± 1 | -2 ± 1 |

**FC(F)(F)OC1CS1.O**

| product | barrier (kcal/mol) | reaction energy (kcal/mol) |
|---|---|---|
| OC(CS)OC(F)(F)F | 46 ± 1 | -20 ± 1 |